Addition, calculated reaction energy (electronic energies, gas phase; relative to separate molecules; from a machine-learned potential)

reaction energy in kcal/mol
- BO.BrCOc1ccccc1 → OBC1(OCBr)C=CCC=C1: 4.5 ± 0.8
- B.BrCc1cccs1 → BC1C[CH-][S+]=C1CBr: 20.8 ± 0.6
- C=P.COC(=O)CBr → C=POC(CBr)OC: -13.2 ± 0.6
- BrCOc1ccccc1.C#[N+][O-] → [O-][N+]#CC1C=CCC=C1OCBr: 8.2 ± 0.9
- C=C/C=C/OC.O=CCBr → C=CCC(OC)O/C=C/Br: -3.2 ± 0.7
- C=P.NCCBr → CPNCCBr: -33.0 ± 0.4